Computed activation energies (electronic energies, gas phase; relative to separate molecules; closed-shell steps only; from a machine-learned potential)

C1[CH2:1][S:2]1.[FH:3]>>C([CH2:1][F:3])[SH:2]
broken C1–S2, F3–H4; formed C1–F3, S2–H4
activation energy 49.7 ± 0.3 kcal/mol

C1S[CH2:1]1.[FH:2]>>C1S[CH:1]1[F:2].[H:3][H:4]
broken C1–H3, F2–H4; formed C1–F2, H3–H4
activation energy 109.4 ± 0.3 kcal/mol

C[C:2]#[C:1]C1CS1.c1c[cH:4]nc[cH:3]1>>C[C:2]1=[C:1]([C@@H]2CS2)[C@@H:4]2C=C[C@H:3]1C=N2
formed C1–C4, C2–C3
activation energy 32.9 ± 0.9 kcal/mol

C[C:3]#C[CH:2]1C[S:1]1.c1cn[cH:5][cH:4]c1>>C[C:3]1=C=[CH:2]C[S:1][C@@H:5]2N=CC=C[C@H:4]12
broken S1–C2; formed S1–C5, C3–C4
activation energy 46.1 ± 0.9 kcal/mol

C(#[C:1]C1CS1)[CH3:2].c1c[cH:4][cH:3]cn1>>C(=[C:1]([C@@H]1CS1)[C@@H:4]1C=CN=C[CH2:3]1)=[CH2:2]
broken C2–H5; formed C1–C4, H5–C3
activation energy 51.1 ± 0.9 kcal/mol

C1[CH2:1][S:2]1.[SH2:3]>>C([CH2:1][SH:3])[SH:2]
broken C1–S2, S3–H4; formed C1–S3, S2–H4
activation energy 58.0 ± 0.3 kcal/mol

OB(C1CS1)[OH:1].O[CH:3]=[CH2:2]>>OB(C1CS1)[O:1][CH2:2][CH2:3]O
broken O1–H4; formed O1–C2, H4–C3
activation energy 67.6 ± 0.6 kcal/mol

OB(O)[CH:1]1CS1.O[CH:3]=[CH2:2]>>OB(O)[C@@:1]1([C@@H:3](O)[CH3:2])CS1
broken C1–H4; formed C1–C3, H4–C2
activation energy 75.8 ± 0.6 kcal/mol

C(C1NN1)[PH2:3].NC[C:2](NP)=[CH2:1]>>NC[CH:2](NP)[CH2:1][PH:3]CC1NN1
broken P3–H4; formed C1–P3, C2–H4
activation energy 55.9 ± 0.8 kcal/mol

ClC1=C([CH2:2][F:1])CC[CH2:3]1>>ClC1=[CH:3]CCC1=[CH2:2].[FH:1]
broken F1–C2, C3–H4; formed F1–H4
activation energy 74.2 ± 0.6 kcal/mol

FCC1=[C:1]([Cl:2])[CH2:3]CC1>>FCC1=[C:1]=[CH:3]CC1.[ClH:2]
broken C1–Cl2, C3–H4; formed Cl2–H4
activation energy 102.7 ± 2.1 kcal/mol

OC/[CH:4]=N\[CH2:3][S:2][CH3:1]>>OC[CH2:4]N=[CH2:3].[CH2:1]=[S:2]
broken C1–H5, S2–C3; formed C4–H5
activation energy 44.6 ± 0.5 kcal/mol

C[S:1][CH2:2]/N=[CH:3]\CO>>C[S:1][CH:3](CO)N=[CH2:2]
broken S1–C2; formed S1–C3
activation energy 55.0 ± 0.5 kcal/mol

CS[CH2:1]/N=C\[CH2:2][OH:3]>>CS/[CH:1]=N/C=[CH2:2].[OH2:3]
broken C1–H4, C2–O3; formed O3–H4
activation energy 68.3 ± 0.5 kcal/mol

CSC/N=[CH:1]\[CH2:2][OH:3]>>CSCN=[C:1]=[CH2:2].[OH2:3]
broken C1–H4, C2–O3; formed O3–H4
activation energy 81.0 ± 0.5 kcal/mol

C[C:1](CC1CS1)=[O:2].[SH2:3]>>C[C@@:1](C[C@@H]1CS1)([OH:2])[SH:3]
broken S3–H4; formed C1–S3, O2–H4
activation energy 42.7 ± 0.6 kcal/mol

C[C:1](CC1CS1)=[O:2].[SH2:3]>>C[C@H:1](C[C@@H]1CS1)[O:2][SH:3]
broken S3–H4; formed C1–H4, O2–S3
activation energy 89.6 ± 0.6 kcal/mol